Computed reactions and their energies (gas phase, electronic energies; reactants and products apart; closed-shell steps only; machine-learned potential)

OC1=C(CCS)CN1

| product | reaction energy (kJ/mol) |
|---|---|
| C=C(CCS)C(=N)O | -106 ± 2 |
| C=C1CNC1O.C=S | 122 ± 2 |
| NCC(=C=O)CCS | -50 ± 2 |
| O=C1NCC1CCS | -122 ± 2 |
| C=C1CNC1=O.CS | -9 ± 2 |

CB1NCC1C.CC(=O)SN=O

| product | reaction energy (kJ/mol) |
|---|---|
| CB(NCC(C)C(C)=O)SN=O | -192 ± 4 |

CC1(C)OS1.CP1N=CCO1

| product | reaction energy (kJ/mol) |
|---|---|
| CC(C)=O.CP1OCC=[N+]1[S-] | -62 ± 3 |
| CSC(C)(C)OP1N=CCO1 | -229 ± 3 |

C=C1C[C@@H]2C[C@@H](C2)[C@H]1CC

| product | reaction energy (kJ/mol) |
|---|---|
| C=C.CC1=C[C@@H]2C[C@H](C1)C2 | 99 ± 2 |
| C=C(C)[C@H](CC)[C@H]1C=CC1 | 88 ± 2 |
| C=C1C[C@H](C)C=C[C@H]1CC | -44 ± 2 |
| C#CC[C@@H]1C[C@H](CCC)C1 | 118 ± 2 |

C#CC(=C)N=O.CN1NC1C=N

| product | reaction energy (kJ/mol) |
|---|---|
| C#C/C(C/[NH+]=C\C1NN1C)=N\[O-] | 38 ± 4 |

C=CO[C@](C)(O)[C@H](F)CC=O

| product | reaction energy (kJ/mol) |
|---|---|
| CC(=O)C(F)CC=O.CC=O | -6 ± 3 |
| C=CO[C@]1(C)O[C@@H](O)C[C@H]1F | -33 ± 3 |
| C=CO.CC(=O)C(F)CC=O | 33 ± 3 |
| C=COC(C)(O)/C=C/C=O.F | 50 ± 3 |
| C=CO[C@](C)(O)[C@H](F)/C=C\O | 14 ± 3 |
| C[C@](O)(CC=O)[C@H](F)CC=O | -53 ± 3 |

CN([SiH3])C/N=C/O

| product | reaction energy (kJ/mol) |
|---|---|
| CN([SiH3])CNC=O | -50 ± 2 |
| C=NC(O)N(C)[SiH3] | 30 ± 2 |
| C=NCO.CN=[SiH2] | 226 ± 2 |

C=C=C(N)NO.CC1NSC1=O

| product | reaction energy (kJ/mol) |
|---|---|
| C=C(/C(N)=N\O)[C@]1(O)SN[C@H]1C | -143 ± 4 |
| C#C[C@](N)(NO)O[C@H]1SN[C@H]1C | 31 ± 4 |